[R]C#C with hydrogen chloride (addition): calculated barriers against R (gas phase, no zero-point energy; relative to separate molecules; lowest routes found; from a machine-learned potential, ±1.8 kJ/mol)

R = difluoromethyl: C#CC(F)F.Cl → FC(F)/C=C/Cl

| R | barrier relative to R = H (kJ/mol) | reaction energy (kJ/mol) |
|---|---|---|
| chloro | 15 | -150 |
| H | 0 | -131 |
| difluoromethyl | 7 | -143 |
| aminomethyl | -3 | -124 |
| methylsulfonyl | -1 | -158 |
| 4-(trifluoromethyl)phenyl | 5 | -124 |
| 2-furyl | -3 | -137 |
(R = H: 195 kJ/mol)